Computed reactions and their energies (gas phase, no zero-point energy; products apart; closed-shell steps only; from a machine-learned potential)

reactant: C[C@@H](Cl)OC[CH2:1][C@](C)([NH2:2])[N:3]=[O:4]
product: C[C@@H](Cl)OC[C@H:1]1[C@](C)([NH2:2])[N:3]1[OH:4]
bonds: broken C1–H5, N2–H6; formed C1–N3, N2–H5, O4–H6
reaction energy: 8.0 ± 0.8 kcal/mol

reactant: C[C@](N)(C[CH2:4][O:3][C@@H:1](C)[Cl:2])N=O
product: CC(N)(C[CH2:4][Cl:2])N=O.C[CH:1]=[O:3]
bonds: broken C1–Cl2, O3–C4; formed Cl2–C4
reaction energy: 12.2 ± 0.8 kcal/mol

reactant: C[C@@H](Cl)[O:1][CH2:2][CH2:3][C@](C)(N)N=O
product: CC(Cl)[OH:1].CC(N)(N=O)[CH:3]=[CH2:2]
bonds: broken O1–C2, C3–H4; formed O1–H4
reaction energy: 17.1 ± 0.8 kcal/mol

reactant: C[C@@H](Cl)OC[CH2:1][C@@:2](C)(N=O)[NH2:3]
product: CC(Cl)OC[CH3:1].C[C:2](N=O)=[NH:3]
bonds: broken C1–C2, N3–H4; formed C1–H4
reaction energy: 20.0 ± 2.2 kcal/mol

reactant: C[C@H](Cl)OCC[C@@:1](N=O)([CH3:2])[NH2:3]
product: CC(Cl)OCC[C:1](N=O)=[NH:3].[CH4:2]
bonds: broken C1–C2, N3–H4; formed C2–H4
reaction energy: 19.2 ± 0.8 kcal/mol